Calculated reactions, lowest barriers found (electronic energies, gas phase; reactants and products apart; closed-shell steps only)

{"reactant": "C=C(F)C(C)CBO", "reactions_kcal_mol": [{"product": "C[C@@H]1CB(O)C[C@H]1F", "barrier": 40.2, "reaction_energy": -24.5, "error": 0.6}, {"product": "C[C@@H]1CBO[C@]1(C)F", "barrier": 55.8, "reaction_energy": -18.4, "error": 0.6}, {"product": "C=CC(C)CB(O)F", "barrier": 55.9, "reaction_energy": -50.4, "error": 0.6}, {"product": "C=C=C(C)CBO.F", "barrier": 76.0, "reaction_energy": 23.9, "error": 0.6, "type": "loss of hydrogen fluoride"}, {"product": "C[C@@H]1CBOC[C@H]1F", "barrier": 86.8, "reaction_energy": -7.9, "error": 0.6}]}


{"reactant": "CNC(=O)OC(C)O", "reactions_kcal_mol": [{"product": "CC=O.CNC(=O)O", "barrier": 20.3, "reaction_energy": 14.3, "error": 0.6, "type": "loss of acetaldehyde"}, {"product": "C=CO.CNC(=O)O", "barrier": 48.3, "reaction_energy": 23.6, "error": 0.6}, {"product": "C/N=C(/O)OC(C)O", "barrier": 55.4, "reaction_energy": 22.8, "error": 0.6, "type": "[1,3] hydrogen shift"}]}


{"reactant": "C/C=[O+]/[B-](F)(F)F", "reactions_kcal_mol": [{"product": "CC(F)OB(F)F", "barrier": 27.1, "reaction_energy": 4.4, "error": 0.5, "type": "[1,3] shift of a group"}, {"product": "C=C[OH+][B-](F)(F)F", "barrier": 73.0, "reaction_energy": 13.9, "error": 0.5, "type": "[1,3] hydrogen shift"}, {"product": "C=CO.FB(F)F", "barrier": 73.1, "reaction_energy": 21.0, "error": 0.5}]}


{"reactant": "COCC(O)N1C=C1C", "reactions_kcal_mol": [{"product": "CC1=NC1.COCC=O", "barrier": 20.3, "reaction_energy": -15.0, "error": 0.7}]}


{"reactant": "C/C(C#N)=C/O.CCN1C=NC1", "reactions_kcal_mol": [{"product": "CCN1C=N[C@@H]1[C@@](C)(C#N)CO", "barrier": 40.9, "reaction_energy": -21.2, "error": 0.8, "type": "addition"}]}


{"reactant": "CC(O)(P)SCCN1CC1=O", "reactions_kcal_mol": [{"product": "CC(=O)P.O=C1CN1CCS", "barrier": 47.3, "reaction_energy": 10.2, "error": 0.8}, {"product": "CC(=O)/N=C/CSC(C)(O)P", "barrier": 53.5, "reaction_energy": -31.6, "error": 2.1}, {"product": "CC(=P)SCCN1CC1=O.O", "barrier": 55.7, "reaction_energy": 8.5, "error": 0.8, "type": "loss of water"}, {"product": "CC(=O)SCCN1CC1=O.P", "barrier": 65.2, "reaction_energy": 0.8, "error": 2.1}]}


{"reactant": "C=C=C(C)N(C)CCO", "reactions_kcal_mol": [{"product": "C=C=C(C)N(C)C=C.O", "barrier": 73.5, "reaction_energy": 7.9, "error": 0.6, "type": "loss of water"}]}


{"reactant": "CC/C(=N\\C(C)SC)C(C)C", "reactions_kcal_mol": [{"product": "C/C=N\\C(CC)C(C)C.C=S", "barrier": 52.7, "reaction_energy": 30.4, "error": 0.8}, {"product": "CCC(NC(C)SC)=C(C)C", "barrier": 68.4, "reaction_energy": 3.9, "error": 0.8, "type": "[1,3] hydrogen shift"}, {"product": "CC/C(=N\\CCSC)C(C)C", "barrier": 90.0, "reaction_energy": 2.1, "error": 2.1}]}


{"reactant": "CCC(=O)C1=NCCC(S)C1", "reactions_kcal_mol": [{"product": "CC/C(O)=C1/CC2CCN1S2", "barrier": 59.9, "reaction_energy": 19.7, "error": 2.1}, {"product": "CCC(=O)C1=NCCC=C1.S", "barrier": 69.4, "reaction_energy": 19.0, "error": 0.8, "type": "loss of hydrogen sulfide"}, {"product": "CCC(=O)/C(C)=N/CCC=S", "barrier": 82.5, "reaction_energy": 20.4, "error": 0.8}, {"product": "CC/C(O)=C1/CC(S)CC=N1", "barrier": 91.2, "reaction_energy": 8.8, "error": 0.8, "type": "[1,5] hydrogen shift"}]}


{"reactant": "O=CNC1(O)CC1=S", "reactions_kcal_mol": [{"product": "C=C([S-])/C(O)=[NH+]/C=O", "barrier": 8.3, "reaction_energy": -16.5, "error": 0.6, "type": "ring opening"}, {"product": "C=C(S)C(=O)NC=O", "barrier": 12.3, "reaction_energy": -33.9, "error": 0.6}, {"product": "C=C1SC1(O)NC=O", "barrier": 12.6, "reaction_energy": -14.4, "error": 0.6, "type": "[1,3] shift of a group"}, {"product": "N=CO.O=C1CC1=S", "barrier": 34.3, "reaction_energy": 36.2, "error": 0.6}, {"product": "O/C=N/C1(O)CC1=S", "barrier": 47.1, "reaction_energy": 10.5, "error": 0.6, "type": "[1,3] hydrogen shift"}, {"product": "N=COSC1=C(O)C1", "barrier": 60.8, "reaction_energy": 37.9, "error": 0.6, "type": "[3,3] sigmatropic shift"}]}


{"reactant": "C[C@@H]1ON[C@]1(O)C=O", "reactions_kcal_mol": [{"product": "CC=O.N=C(O)C=O", "barrier": 38.8, "reaction_energy": -40.2, "error": 2.1, "type": "retro-[2+2] cycloaddition"}, {"product": "CC(ON)C(=O)C=O", "barrier": 48.4, "reaction_energy": -7.3, "error": 0.6}, {"product": "CC1ON=C1C=O.O", "barrier": 63.9, "reaction_energy": 6.2, "error": 0.6, "type": "loss of water"}, {"product": "CC1ONC1=O.[C-]#[O+].[H][H]", "barrier": 64.6, "reaction_energy": 16.8, "error": 0.6}]}


{"reactant": "COC1OCO/C1=C\\N", "reactions_kcal_mol": [{"product": "C=O.NCC1=COCO1", "barrier": 55.3, "reaction_energy": 22.5, "error": 0.6, "type": "loss of formaldehyde"}]}